Computed activation energies (gas phase, electronic energies; relative to separate molecules; closed-shell steps only)

C[C@@H]1S[C@@H]1O.ClN1CCS1

| product | barrier (kJ/mol) | kind |
|---|---|---|
| CC(C=O)SN1CCS1.Cl | 93 ± 3 |  |

---

C=C(O)C(C)C1(Cl)OCO1

| product | barrier (kJ/mol) | kind |
|---|---|---|
| C=C(O)C(C)=C1OCO1.Cl | 133 ± 3 | loss of hydrogen chloride |
| C=C(O)C(C)C(=O)Cl.C=O | 158 ± 3 | retro-[2+2] cycloaddition |
| CC(=O)C(C)C1(Cl)OCO1 | 247 ± 3 | [1,3] hydrogen shift |
| C=C=O.CCC1(Cl)OCO1 | 390 ± 3 | loss of ketene |

---

CS/C([O-])=C(\C)C(F)F

| product | barrier (kJ/mol) | kind |
|---|---|---|
| CO/C([S-])=C(/C)C(F)F | 255 ± 3 | [1,3] shift of a group |
| C/C(=C(/O)C[S-])C(F)F | 276 ± 3 |  |
| CC(C)(C(=O)[S-])C(F)F | 277 ± 9 | [1,3] shift of a group |
| [CH2-]C(C(=O)SC)C(F)F | 305 ± 3 | [1,2] hydrogen shift |
| [CH2-][SH+]/C([O-])=C(\C)C(F)F | 349 ± 3 | [1,2] hydrogen shift |

---

CSC/C(C)=C(/C)N

| product | barrier (kJ/mol) | kind |
|---|---|---|
| C=C(C)C(C)=N.CS | 142 ± 2 | loss of methanethiol |
| C=C(C)C(C)N.C=S | 191 ± 2 |  |
| C=C(C)C(=C)N.CS | 239 ± 2 | loss of methanethiol |
| C=C(CSC)C(C)=N.[H][H] | 389 ± 2 | loss of hydrogen |